[R]C=CC=O with dimethylamine (addition): computed barriers against R (gas phase, electronic energies; relative to separate molecules; lowest routes found; from a machine-learned potential, ±0.03 eV)

R = formyl: CNC.O=C/C=C/C=O → CN(C)C(O)/C=C/C=O

| R | barrier (eV) | reaction energy (eV) |
|---|---|---|
| formyl | 0.96 | -0.62 |
| ethynyl | 1.05 | -0.54 |
| H | 1.07 | -0.53 |
| tert-butyl | 1.12 | -0.47 |
| mercapto | 1.13 | -0.46 |
| 2-hydroxyethyl | 1.14 | -0.47 |